Calculated reaction energies (gas phase, no zero-point energy; reactants and products apart; closed-shell steps only; ±3 kJ/mol)

Reactions of BrC1=NCCC1.OC12C=CN1C2
  Br[C@]1(O[C@@]23C=CN2C3)CCCN1   ΔE -37 kJ/mol


Reactions of CCB(C)SC.COCNOC
  C=S.CC[BH-](C)[O+](C)NCOC   ΔE +200 kJ/mol


Reactions of CN(SS)C1(Cl)C[BH-](Cl)C1=[OH+]
  CN(SS)C(Cl)C[BH-](Cl)C#[O+]   ΔE -195 kJ/mol


Reactions of C[C@]12C[C@@]1(P)C(=S)C2=O
  CC1=C(O)C(=S)C(=P)C1   ΔE -132 kJ/mol
  CC1=C(P)CC(=S)C1=O   ΔE -115 kJ/mol
  CC1(C)C(=O)C(=S)C1=P   ΔE -25 kJ/mol
  CC1=CC1(P)C(S)=C=O   ΔE +127 kJ/mol